[1,3] shift of a group, calculated (electronic energies, gas phase; closed-shell steps only; from a machine-learned potential)

(reaction energy; kcal/mol)
N=C[C@H]1C[C@@H]1F | FC1CC=CN1 | -23.7 ± 0.4
COC(=O)CN(C)[N+](=O)[O-] | COC(=O)C/N=[N+](\[O-])OC | +14.6 ± 0.7
N[C@H]1N=C=C(F)O[C@@H]1O | N#C[C@@]1(F)O[C@H](O)[C@@H]1N | -50.3 ± 0.6
CN(CF)[N+](=O)[O-] | C/N=[N+](\[O-])OCF | +10.8 ± 0.5
CC(=O)CCN(C)[N+](=O)[O-] | CO/[N+]([O-])=N/CCC(C)=O | +12.9 ± 0.7
CN(Cc1ccc([N+](=O)[O-])cc1)[N+](=O)[O-] | CO/[N+]([O-])=N/Cc1ccc([N+](=O)[O-])cc1 | +12.8 ± 1.1
C=NC1=CC1F | C=NC1(F)C=C1 | -2.5 ± 0.4
CN(CC(C)(C)C)[N+](=O)[O-] | CO/[N+]([O-])=N/CC(C)(C)C | +12.1 ± 0.7
CN(CS)[N+](=O)[O-] | C/N=[N+](\[O-])OCS | +14.0 ± 0.5
CN(Cc1ccc(N)cc1)[N+](=O)[O-] | C/N=[N+](\[O-])OCc1ccc(N)cc1 | +12.3 ± 0.9